Computed reactions and their energies (electronic energies, gas phase; reactants and products apart; closed-shell steps only; machine-learned potential)

C/C=C/S(C)(=O)=O.c1ccncc1

| product | reaction energy (kJ/mol) |
|---|---|
| C[C@@H]1[C@@H](S(C)(=O)=O)[C@H]2C=C[C@@H]1N=C2 | -23 ± 4 |

CC(=O)C/C=C(\C)Oc1ccccc1

| product | reaction energy (kJ/mol) |
|---|---|
| C[C@@H]1C=C[C@](C)(Oc2ccccc2)O1 | -5 ± 2 |
| C[C@@H]1C=C[C@@](C)(Oc2ccccc2)O1 | -8 ± 2 |

C=C(C)C(C)(C)C.F

| product | reaction energy (kJ/mol) |
|---|---|
| CC(C)(C)C(C)(C)F | -73 ± 2 |
| CC(CF)C(C)(C)C | -42 ± 2 |
| C.C=C(C)C(=C)C.F | 68 ± 2 |
| C=C(C)C(C)C.CF | 59 ± 2 |

C/C=C\OC(C)=O

| product | reaction energy (kJ/mol) |
|---|---|
| C=CC=O.CC=O | 125 ± 1 |

C=C/C=C/c1ccc(C(F)(F)F)cc1.[SiH4]

| product | reaction energy (kJ/mol) |
|---|---|
| C/C=C\C([SiH3])c1ccc(C(F)(F)F)cc1 | -101 ± 4 |
| C=C/C=C/[C@H]1C=C[C@@]([SiH3])(C(F)(F)F)C=C1 | 34 ± 4 |
| FC(F)(F)c1ccc(C/C=C/C[SiH3])cc1 | -105 ± 4 |

C=CC.C=[N+]=[N-]

| product | reaction energy (kJ/mol) |
|---|---|
| CC1CCN=N1 | -161 ± 2 |
| CC1CN=NC1 | -154 ± 2 |
| CC1CC1.N#N | -271 ± 2 |
| C=NN1CC1C | -26 ± 2 |
| C#[N+][N-]C(C)C | 3 ± 2 |
| C#[N+][N-]CCC | 15 ± 2 |
| C=CC[N+](=C)[NH-] | 23 ± 2 |

CCC(=O)C(C)(N)CF

| product | reaction energy (kJ/mol) |
|---|---|
| CCC(=O)C(C)=N.CF | 82 ± 3 |
| C/C(N)=C\F.CCC=O | 121 ± 3 |

C#C/C=C(\C)CC#N

| product | reaction energy (kJ/mol) |
|---|---|
| C=C=CC(=C)CC#N | -1 ± 2 |
| C#CC=C=C.C=C=N | 277 ± 2 |